Easiest reactions found, calculated (gas phase, no zero-point energy; reactants and products apart)

# O=C=C1CCCN1C(O)F
- F.O=C=C1CCCN1C=O: barrier 99 ± 3 kJ/mol; energy change -20 ± 3 kJ/mol
- O=C=C1CCCN1.O=CF: barrier 155 ± 3 kJ/mol; energy change 44 ± 3 kJ/mol
- OC#CCCC/N=C(\O)F: barrier 303 ± 3 kJ/mol; energy change 113 ± 3 kJ/mol

* * *

# CC(N)/N=C\F.SC=C=C1CC1
- C/C(N)=N\C(F)C1(/C=C/S)CC1: barrier 123 ± 4 kJ/mol; energy change -234 ± 4 kJ/mol

* * *

# C=C1CCCOC(C)(S)S1
- CC(=S)CCCOC(C)=S: barrier 140 ± 3 kJ/mol; energy change -16 ± 3 kJ/mol
- C=C(S)CCCOC(C)=S: barrier 157 ± 3 kJ/mol; energy change 0 ± 3 kJ/mol
- C=C(CCCO)SC(C)=S: barrier 158 ± 3 kJ/mol; energy change 16 ± 3 kJ/mol
- C=C(S)OCCCC(C)=S: barrier 209 ± 3 kJ/mol; energy change 52 ± 3 kJ/mol
- C=C(S)CCCOC(=C)S: barrier 214 ± 3 kJ/mol; energy change 68 ± 3 kJ/mol
- C=COC(C)(S)SC(=C)C: barrier 293 ± 3 kJ/mol; energy change 77 ± 3 kJ/mol
- C.C=C1CCCOC(=S)S1: barrier 356 ± 3 kJ/mol; energy change 39 ± 3 kJ/mol

* * *

# C/C=C/C(OC)C(C)C
- C=O.CC/C=C/C(C)C: barrier 205 ± 2 kJ/mol; energy change 50 ± 2 kJ/mol

* * *

# N/N=C1/[C@H]2C[C@@]12N=S
- [NH2+]=NC1=CC/C1=N\[S-]: barrier 22 ± 9 kJ/mol; energy change -62 ± 9 kJ/mol

* * *

# C/C=C/C=N\O.C=C1O[C@H]2S[C@@H]12
- C/C=C/[C@@H](N=O)[C@]1(C)O[C@H]2S[C@H]21: barrier 158 ± 4 kJ/mol; energy change -36 ± 4 kJ/mol
- C[C@H]1C=CN(O)C[C@]12O[C@H]1S[C@H]12: barrier 173 ± 4 kJ/mol; energy change -124 ± 4 kJ/mol
- C[C@H]1C=CN(O)C[C@@]12O[C@H]1S[C@H]12: barrier 201 ± 4 kJ/mol; energy change -123 ± 4 kJ/mol

* * *

# CC(O)(O)[C@]1(N)C[C@@H]1F
- CC(=O)[C@]1(N)C[C@@H]1F.O: barrier 191 ± 3 kJ/mol; energy change 33 ± 3 kJ/mol
- C=C(O)[C@]1(N)C[C@@H]1F.O: barrier 307 ± 3 kJ/mol; energy change 91 ± 3 kJ/mol
- CC(O)(O)C1(N)C=C1.F: barrier 315 ± 3 kJ/mol; energy change 134 ± 3 kJ/mol
- CC(=O)O.N[C@H]1C[C@@H]1F: barrier 325 ± 3 kJ/mol; energy change 6 ± 3 kJ/mol
- C.N[C@@]1(C(=O)O)C[C@@H]1F: barrier 346 ± 3 kJ/mol; energy change -8 ± 3 kJ/mol

* * *

# C=CC1=C[C@](C)(C=O)[C@@H]1C
- C=CC(/C=C(/C)C=O)=C\C: barrier 95 ± 2 kJ/mol; energy change -38 ± 2 kJ/mol
- C/C=C1\[C@@H](C)[C@]2(C=O)C[C@H]12: barrier 384 ± 2 kJ/mol; energy change 23 ± 2 kJ/mol